[2,3] sigmatropic shift, calculated barrier and reaction energy (gas phase, no zero-point energy; machine-learned potential, ±0.8 kcal/mol)

(barrier, reaction energy; kcal/mol)
CS(=O)C1C=CCC=C1 | CSOC1C=CC=CC1 | 23 | +5
CS(=O)C1C=CC(C#N)C=C1 | CSO[C@@H]1C=CC=C[C@@H]1C#N | 24 | +4
C[Si](C)(C)[C@H]1C=C[C@H]([N+](=O)[O-])C=C1 | C[Si](C)(C)[C@@H]1C=CC=C[C@H]1ON=O | 32 | +2
C[Si](C)(C)[C@H]1C=C[C@@H]([N+](=O)[O-])C=C1 | C[Si](C)(C)[C@@H]1C=CC=C[C@@H]1ON=O | 34 | +4
O=[N+]([O-])C1C=CCC=C1 | O=NOC1C=CC=CC1 | 36 | +1
CN(C)[C@H]1C=C[C@H]([N+](=O)[O-])C=C1 | CN(C)[C@@H]1C=CC=C[C@H]1ON=O | 36 | +2
CC[C@H]1C=C[C@@H]([N+](=O)[O-])C=C1 | CC[C@@H]1C=CC=C[C@@H]1ON=O | 36 | +1
O=[N+]([O-])[C@H]1C=C[C@H](C2CCC2)C=C1 | O=NO[C@@H]1C=CC=C[C@H]1C1CCC1 | 37 | +1
O=[N+]([O-])[C@H]1C=C[C@H](B(O)O)C=C1 | O=NO[C@@H]1C=CC=C[C@H]1B(O)O | 37 | +1
CP(C)[C@H]1C=C[C@@H]([N+](=O)[O-])C=C1 | CP(C)[C@@H]1C=CC=C[C@@H]1ON=O | 39 | +4